Easiest reactions found, calculated (electronic energies, gas phase; reactants and products apart; from a machine-learned potential)

reaction, barrier, reaction energy (kcal/mol)
C=C/C=C\OC.NC(=O)/C=C/C=O>>CO[C@@H]1C=CC[C@@H](C=O)[C@@H]1C(N)=O,19.7 ± 0.9,-41.8 ± 0.9
C=C/C=C\OC.NC(=O)/C=C/C=O>>C=C[C@@H]1[C@H](OC)OC=C[C@@H]1C(N)=O,20.7 ± 0.9,-29.4 ± 0.9
C=C/C=C\OC.NC(=O)/C=C/C=O>>CO/C=C\C(C)OC=C=CC(N)=O,54.8 ± 0.9,9.3 ± 0.9
C=CCCN.Nc1ccccc1>>N=C1C=CC=CC1CCCCN,44.2 ± 0.8,4.5 ± 0.9
C=CCCN.Nc1ccccc1>>C=CCC(N)C1(N)C=CCC=C1,68.7 ± 1.0,13.0 ± 0.8
CCCC(C)CSC=S>>C=C(C)CCC.S=CS,49.5 ± 0.6,25.4 ± 0.6
CCCC(C)CSC=S>>CCC[C@@H]1CS[C@H](S)C1,71.5 ± 0.7,-8.4 ± 0.6
CCCC(C)CSC=S>>[CH]SSCC(C)CCC,83.8 ± 2.1,45.7 ± 0.6
CCCC(C)CSC=S>>CCCC(CS)CC=S,84.9 ± 0.7,8.7 ± 0.6
B.CCCN>>CCC1[BH2-][NH2+]1.[H][H],18.4 ± 0.4,-10.2 ± 0.4